Loss of formic acid: 4 computed examples (electronic energies, gas phase; products apart; closed-shell steps only; ±0.03 eV)

reaction energy in eV
- C=C(P)N(OCO)SC → CS/N=C(/C)P.O=CO: -2.11
- C=C(P)N(OCO)SC → CS/N=C(\C)P.O=CO: -2.17
- C=C(CC)CNOC=O → C=C(C=N)CC.O=CO: -1.24
- C/C(OC=O)=C(/O)CN → C=C=C(O)CN.O=CO: 1.29